Calculated reactions, lowest barriers found (gas phase, electronic energies; reactants and products apart; machine-learned potential)

From C=NC1=CON1.N=CC1COC1

| product | reaction energy (kJ/mol) | barrier (kJ/mol) | kind |
|---|---|---|---|
| CNC1=CON1.N#CC1COC1 | -55 ± 4 | 144 ± 4 |  |

From S=C1CC(Cl)OC(=S)O1

| product | reaction energy (kJ/mol) | barrier (kJ/mol) | kind |
|---|---|---|---|
| Cl.S=c1ccoc(=S)o1 | 48 ± 3 | 216 ± 3 | loss of hydrogen chloride |
| O=C(S)OC(Cl)C=C=S | 17 ± 3 | 219 ± 3 |  |
| O=C(S)OC(=S)/C=C/Cl | -6 ± 3 | 228 ± 3 |  |
| O=CCC(=S)OC(=S)Cl | 56 ± 3 | 232 ± 3 |  |
| S=C1OC(S)=CC(Cl)O1 | 29 ± 3 | 248 ± 3 | [1,3] hydrogen shift |
| O=C(Cl)CC(=S)OC=S | -2 ± 3 | 309 ± 3 |  |

From CB1CC(C)O1

| product | reaction energy (kJ/mol) | barrier (kJ/mol) | kind |
|---|---|---|---|
| C=CC.CB=O | 10 ± 2 | 145 ± 2 | retro-[2+2] cycloaddition |
| CBCC(C)=O | 116 ± 2 | 258 ± 2 |  |
| C=BOC(C)C | 125 ± 2 | 310 ± 2 |  |